Loss of ketene, calculated (gas phase, no zero-point energy; products apart; closed-shell steps only; ±0.6 kcal/mol)

barrier, reaction energy in kcal/mol
C#COC(C)NO | C/C=N\O.C=C=O | 15 | -26
C=CC(C)(CC(C)=O)NC | C=C=O.C=CC(C)(C)NC | 95 | 28
C#COC(C)NO | C/C=N/O.C=C=O | 15 | -26
C=C(O)OC(C)(F)OC | C=C=O.COC(C)(O)F | 50 | 9